Retro-[2+2] cycloaddition: 12 computed examples (gas phase, no zero-point energy; products apart; closed-shell steps only; machine-learned potential)

reaction energy, barrier in kcal/mol
C=C[C@]1(C)[C@@H](C)C[C@H]1C>>C=C/C(C)=C/C.C=CC  +17.6 ± 0.4  72.7 ± 2.0
CO[C@H](F)[C@@H]1C[C@H](O)C1>>C=CC(F)OC.C=CO  +23.1 ± 0.6  69.9 ± 2.1
C/N=C\[C@]1(C)SC[C@]1(C)F>>C/N=C\C(C)=S.C=C(C)F  +25.2 ± 0.7  67.3 ± 2.1
OC1OCN1CCS>>C=O.O/C=N/CCS  +3.6 ± 0.6  41.5 ± 0.6
C[SiH]1COC1=C=C=N>>C=[SiH]C.N=C=C=C=O  +12.7 ± 0.6  47.2 ± 2.1
COC#CC1(N)NCN1C>>C=NC.COC#CC(=N)N  -2.1 ± 0.7  43.5 ± 0.7
CCC1(F)CCO1>>C=C.CCC(=O)F  -1.7 ± 0.5  60.4 ± 0.5
C/C(O)=C1/O[C@H](C)[C@@H]1S>>CC(O)=C=CS.CC=O  +22.3 ± 0.6  66.9 ± 0.7
F[C@H]1BO[C@H]1OCCl>>B=O.F/C=C\OCCl  +5.3 ± 0.6  34.8 ± 0.6
CC1(F)CC(=N)C1>>C=C(C)F.C=C=N  +29.7 ± 0.5  60.6 ± 0.6
C=C1NC(C)(C)C1C>>C=C=N.CC=C(C)C  +23.6 ± 0.6  58.9 ± 0.6
N[C@H]1OC[C@@H]1SS>>C=O.N/C=C/SS  +13.7 ± 0.5  45.5 ± 0.5